Calculated reactions, lowest barriers found (electronic energies, gas phase; products apart)

C=C(/C(=N\C)OC)C(C)O
- C=N/C(OC)=C(\C)C(C)O: ΔE = 9 ± 1 kcal/mol, barrier 41 ± 1 kcal/mol
- C=C/C(=N\C)OC.CC=O: ΔE = 14 ± 1 kcal/mol, barrier 88 ± 1 kcal/mol

C=CN(O)C=C=O
- C=C/N=C\C(=O)O: ΔE = -62 ± 1 kcal/mol, barrier 33 ± 1 kcal/mol
- C=C/N=C/C(=O)O: ΔE = -64 ± 1 kcal/mol, barrier 34 ± 1 kcal/mol
- C#COC/C=N/O: ΔE = 21 ± 1 kcal/mol, barrier 50 ± 1 kcal/mol
- C=CN1CC(=O)O1: ΔE = -20 ± 1 kcal/mol, barrier 63 ± 1 kcal/mol

CC(=S)COC(=O)Br
- C=C(C)SBr.O=C=O: ΔE = -17 ± 1 kcal/mol, barrier 40 ± 1 kcal/mol
- C=C(C)SOC(=O)Br: ΔE = 14 ± 1 kcal/mol, barrier 44 ± 1 kcal/mol
- CC1=COC(O)(Br)S1: ΔE = 6 ± 1 kcal/mol, barrier 49 ± 1 kcal/mol
- C=C1COC(O)(Br)S1: ΔE = 10 ± 1 kcal/mol, barrier 54 ± 1 kcal/mol
- C/C(S)=C\OC(=O)Br: ΔE = 3 ± 1 kcal/mol, barrier 56 ± 1 kcal/mol
- C=C(S)COC(=O)Br: ΔE = 3 ± 1 kcal/mol, barrier 60 ± 1 kcal/mol

C=C=C/C(=C\CC)C(=C)C
- C=C/C=C(\C=C\C)C(=C)C: ΔE = -16 ± 1 kcal/mol, barrier 30 ± 1 kcal/mol

CNP1ONC=C1C
- CN/P=C(C)\C=[NH+]/[O-]: ΔE = 25 ± 1 kcal/mol, barrier 35 ± 1 kcal/mol
- CNP1[OH+][N-]C=C1C: ΔE = 37 ± 1 kcal/mol, barrier 54 ± 1 kcal/mol
- CN/P=C(C)/C=[NH+]/[O-]: ΔE = 32 ± 1 kcal/mol, barrier 61 ± 2 kcal/mol
- C[NH+]=P1=C(C)C[N-]O1: ΔE = 52 ± 2 kcal/mol, barrier 61 ± 1 kcal/mol
- C=N.CC1=PONC1: ΔE = 39 ± 1 kcal/mol, barrier 65 ± 1 kcal/mol

FC1=C2[CH-][S+]12
- F[C]C1=CS1: ΔE = -2 ± 1 kcal/mol, barrier 2 ± 1 kcal/mol
- FC#CC=S: ΔE = -55 ± 1 kcal/mol, barrier 4 ± 2 kcal/mol
- C#CC(F)=S: ΔE = -76 ± 1 kcal/mol, barrier 11 ± 1 kcal/mol